[1,3] hydrogen shift, calculated barrier (electronic energies, gas phase; closed-shell steps only; machine-learned potential)

(barrier; kcal/mol)
CN(P)[C@]1(C)[C@H]2C(=O)[C@]21C → C[NH+](P)C1(C)C2=C([O-])C21C: 65.0 ± 0.7
O=CC[C@H]1[C@H]2CN[C@@]12F → O/C=C/[C@H]1[C@H]2CN[C@@]12F: 69.9 ± 0.6
CC/C=N/C#CC(=N)O → CC/C=N/C#CC(N)=O: 36.0 ± 0.6
CP(C)(=O)CCS(C)(=O)=O → CP(C)(O)=CCS(C)(=O)=O: 55.7 ± 0.7
OCCC(=S)CS → OC/C=C(/S)CS: 61.3 ± 0.5
CP(C)(=O)CCS(C)(=O)=O → C=P(C)(O)CCS(C)(=O)=O: 58.2 ± 0.7
CC(=O)NCCC1CCC1 → C=C(O)NCCC1CCC1: 66.6 ± 0.7
O=[N+]([O-])NCCc1ccccc1 → [O-]/[N+](O)=N\CCc1ccccc1: 39.7 ± 0.8
CC[C@H]1C[C@]1(N)CBr → CC[C@H]1[CH-][C@]1([NH3+])CBr: 73.2 ± 0.6
CC1=NNC1 → C=C1CNN1: 77.4 ± 0.4
COP(=O)(CCCN)OC → COP(O)(=CCCN)OC: 66.4 ± 0.7
COC(=O)CCc1cccs1 → CO/C(O)=C\Cc1cccs1: 75.2 ± 0.8
NCC(S)C(N)=C=C=O → N=C(C=C=O)C(S)CN: 44.6 ± 0.6